Computed barriers for different R in [R]C=O with dimethylamine (addition) (gas phase, electronic energies; relative to separate molecules; lowest routes found)

R = methyl: CC=O.CNC → CC(O)N(C)C

barrier, reaction energy (kcal/mol)
- H  19.0 ± 0.4  -19.8 ± 0.3
- dimethylamino  38.2 ± 0.6  1.0 ± 0.6
- trifluoromethoxy  24.6 ± 0.7  -10.2 ± 0.7
- ethynyl  20.4 ± 0.5  -16.7 ± 0.5
- tert-butyl  25.9 ± 0.6  -10.2 ± 0.6
- aminomethyl  23.6 ± 0.5  -14.6 ± 0.5
- oxiranyl  19.7 ± 0.6  -17.4 ± 0.6
- allyl  21.7 ± 0.6  -15.8 ± 0.6
- trifluoromethyl  15.1 ± 0.7  -21.9 ± 0.6
- phenyl  23.4 ± 0.8  -11.9 ± 0.8
- chloro  21.6 ± 0.5  -16.2 ± 0.4
- methylsulfinyl  13.2 ± 0.6  -22.4 ± 0.6
- methyl  23.0 ± 0.4  -14.7 ± 0.4
- isopropenyl  25.7 ± 0.6  -11.1 ± 0.6
- 2-thienyl  23.9 ± 0.7  -11.5 ± 0.7
- fluoromethyl  18.1 ± 0.5  -18.0 ± 0.5
- hydroxy  29.5 ± 0.4  -3.2 ± 0.4
- isopropyl  23.5 ± 0.6  -14.2 ± 0.6